Computed reactions and their energies (gas phase, electronic energies; relative to separate molecules; products apart, ions in contact; closed-shell steps only)

# C/C=C(\C)C(O)(O)CC
  C/C=C(\C)C(=O)CC.O   ΔE = +4.0 ± 0.4 kcal/mol
  C=C.CCC(C)=C(O)O   ΔE = +28.6 ± 0.4 kcal/mol
  CCC(=O)C(C)(O)CC   ΔE = -10.1 ± 0.4 kcal/mol
  C/C=C(O)/C(C)=C/C.O   ΔE = +15.1 ± 0.4 kcal/mol
  C/C=C(\C)C(=O)O.CC   ΔE = -4.6 ± 0.4 kcal/mol

---

# CC(=C=O)CC(F)F
  CC1(C=O)CC1(F)F   ΔE = +10.4 ± 0.6 kcal/mol
  CC(=C=O)/C=C\F.F   ΔE = +18.4 ± 0.6 kcal/mol
  CC(=C=O)/C=C/F.F   ΔE = +18.5 ± 0.6 kcal/mol
  O=C1CC1CC(F)F   ΔE = +18.8 ± 0.6 kcal/mol
  CC(=C=O)C(F)CF   ΔE = +8.0 ± 0.6 kcal/mol
  OC1=C(CC(F)F)C1   ΔE = +38.8 ± 0.6 kcal/mol

---

# Br.O=C=CCCC(=O)O
  O=C(O)CCCC(=O)Br   ΔE = -31.0 ± 0.7 kcal/mol
  O=C(O)CC/C=C(/O)Br   ΔE = -10.7 ± 0.7 kcal/mol

---

# F.O=C=CCc1ccc(F)cc1
  O=C(F)CCc1ccc(F)cc1   ΔE = -33.0 ± 0.8 kcal/mol
  O=C=CCC1=CCC(F)(F)C=C1   ΔE = +11.1 ± 0.9 kcal/mol
  O=C=CC[C@@H]1C=CC(F)=C[C@H]1F   ΔE = +21.1 ± 0.9 kcal/mol

---

# CC(=O)NC(=O)C(=O)CC#N
  C/C(O)=N\C(=O)C(=O)CC#N   ΔE = +14.9 ± 0.8 kcal/mol
  C=C1NC(=O)C(O)(CC#N)O1   ΔE = +12.4 ± 0.8 kcal/mol
  C.N#CCC(=O)C(=O)N=C=O   ΔE = +19.7 ± 0.8 kcal/mol

---

# C[C@@H](N)[C@@H](O)Br.N/C(=C/P)CF
  CC(N)C=O.[Br-].[NH2+]=C(C=[PH3])CF   ΔE = +9.1 ± 0.9 kcal/mol
  C[C@@H](N[C@H](P)[C@H](N)CF)[C@@H](O)Br   ΔE = -5.4 ± 0.8 kcal/mol